Computed reactant, transition state and product (electronic energies, gas phase; ±0.7 kcal/mol)

C[C@H](O)[C@@H]1CCO1 → C=CC(C)O.C=O (retro-[2+2] cycloaddition)

Reactant (Å):
C -1.917 -0.577 0.739
C -0.519 -0.045 0.951
O -0.583 0.992 1.913
C 0.076 0.499 -0.326
C 0.703 -0.518 -1.288
C 2.030 0.163 -0.934
O 1.368 1.103 -0.056
H -2.318 -0.962 1.674
H -1.917 -1.380 0.003
H -2.568 0.224 0.390
H 0.137 -0.848 1.313
H 0.284 1.411 1.919
H -0.603 1.230 -0.772
H 0.612 -1.554 -0.967
H 0.398 -0.427 -2.325
H 2.752 -0.449 -0.393
H 2.529 0.678 -1.755

Transition state (Å), 60.7 kcal/mol above it:
C -2.074 -0.492 0.647
C -0.628 -0.057 0.872
O -0.623 1.088 1.674
C -0.027 0.219 -0.454
C 0.717 -0.710 -1.197
C 2.081 0.349 -0.645
O 1.791 0.799 0.561
H -2.524 -0.668 1.621
H -2.125 -1.405 0.058
H -2.634 0.295 0.147
H -0.063 -0.873 1.335
H 0.303 1.379 1.638
H -0.279 1.179 -0.892
H 0.831 -1.699 -0.773
H 0.718 -0.638 -2.275
H 2.975 -0.284 -0.749
H 2.025 1.060 -1.482

Product (Å), at 8.7 kcal/mol:
C -2.355 -0.289 0.646
C -0.844 -0.275 0.537
O -0.392 0.873 1.243
C -0.397 -0.222 -0.894
C 0.367 -1.147 -1.474
C 2.881 1.076 0.124
O 2.499 0.666 1.195
H -2.648 -0.315 1.694
H -2.771 -1.155 0.135
H -2.766 0.616 0.197
H -0.436 -1.182 0.997
H 0.568 0.803 1.333
H -0.736 0.643 -1.456
H 0.712 -2.010 -0.918
H 0.655 -1.077 -2.514
H 3.952 1.139 -0.108
H 2.173 1.396 -0.652

Changing bonds at start, saddle and product (Å; atoms numbered as listed): C4–O7 1.45, 2.16, 3.68; C5–C6 1.53, 1.81, 3.72


CC(=O)SC(C)(C)C(=O)O → CC1(O)OC(=O)C(C)(C)S1

Reactant (Å):
C -2.523 1.446 -1.555
C -1.214 1.174 -0.865
O -0.420 2.063 -0.618
S -0.972 -0.529 -0.510
C 0.595 -0.673 0.439
C 0.590 0.217 1.682
C 0.619 -2.142 0.847
C 1.815 -0.381 -0.450
O 2.629 -1.227 -0.703
O 1.958 0.870 -0.887
H -3.205 0.602 -1.497
H -2.971 2.329 -1.107
H -2.310 1.665 -2.601
H 0.507 1.273 1.445
H 1.518 0.054 2.229
H -0.245 -0.063 2.323
H -0.242 -2.365 1.477
H 0.612 -2.796 -0.022
H 1.532 -2.338 1.404
H 1.178 1.414 -0.665

Transition state (Å), 45.3 kcal/mol above it:
C -2.035 1.537 -1.855
C -1.078 1.193 -0.774
O -0.469 2.239 -0.282
S -1.226 -0.372 -0.134
C 0.414 -0.727 0.544
C 0.674 -0.064 1.895
C 0.487 -2.244 0.683
C 1.482 -0.216 -0.514
O 2.608 -0.657 -0.321
O 1.064 0.618 -1.367
H -2.824 0.797 -1.951
H -2.436 2.533 -1.689
H -1.448 1.548 -2.776
H 0.562 1.020 1.872
H 1.699 -0.294 2.181
H -0.004 -0.452 2.653
H -0.204 -2.608 1.442
H 0.278 -2.739 -0.263
H 1.506 -2.487 0.975
H 0.401 1.969 0.048

Product (Å), at 4.8 kcal/mol:
C -1.479 1.287 -2.151
C -0.672 1.236 -0.879
O -0.611 2.525 -0.373
S -1.361 0.038 0.326
C 0.264 -0.675 0.696
C 0.845 -0.160 2.013
C 0.205 -2.198 0.696
C 1.168 -0.199 -0.437
O 2.266 -0.629 -0.636
O 0.646 0.784 -1.202
H -1.459 0.322 -2.647
H -2.505 1.556 -1.913
H -1.052 2.048 -2.801
H 0.925 0.927 2.017
H 1.839 -0.581 2.161
H 0.203 -0.458 2.841
H -0.443 -2.545 1.500
H -0.180 -2.575 -0.248
H 1.207 -2.594 0.853
H -0.354 2.485 0.552

Bond lengths, start to saddle to product (Å; atoms in order): O10–H20 0.98, 2.07, 2.64; C2–O10 3.19, 2.29, 1.43; O3–H20 1.73, 0.97, 0.96


COC(OC(C)=O)C(C)=S → COC1=C(C)SC(C)(O)O1

Reactant (Å):
C -0.341 2.074 -1.257
O 0.231 1.646 -0.030
C 0.404 0.276 0.031
O -0.873 -0.337 0.118
C -1.019 -1.532 -0.507
C -2.360 -2.117 -0.196
O -0.174 -2.034 -1.198
C 1.269 -0.050 1.237
C 2.452 0.850 1.397
S 0.954 -1.311 2.196
H 0.262 1.731 -2.100
H -0.353 3.158 -1.232
H -1.359 1.698 -1.363
H 0.905 -0.108 -0.864
H -3.132 -1.357 -0.262
H -2.563 -2.937 -0.876
H -2.338 -2.486 0.828
H 2.109 1.862 1.612
H 3.013 0.901 0.461
H 3.097 0.495 2.195

Transition state (Å), 43.9 kcal/mol above it:
C -0.065 2.024 -1.521
O 0.170 1.773 -0.143
C 0.274 0.454 0.166
O -1.085 -0.119 0.315
C -1.169 -1.285 -0.205
C -2.392 -2.077 0.023
O -0.220 -1.735 -0.921
C 1.165 0.025 1.166
C 2.400 0.877 1.316
S 0.950 -1.364 2.063
H 0.735 1.599 -2.129
H -0.092 3.102 -1.643
H -1.024 1.605 -1.835
H 0.467 -0.938 -0.835
H -3.257 -1.422 0.061
H -2.495 -2.838 -0.743
H -2.273 -2.555 0.996
H 2.119 1.846 1.732
H 2.868 1.065 0.350
H 3.107 0.385 1.977

Product (Å), at 5.1 kcal/mol:
C -0.026 1.705 -2.147
O 0.020 1.909 -0.731
C 0.030 0.779 -0.012
O -0.961 -0.113 -0.315
C -0.689 -1.385 0.270
C -1.995 -2.054 0.602
O -0.013 -2.194 -0.636
C 0.845 0.488 1.006
C 1.969 1.307 1.534
S 0.346 -1.032 1.751
H 0.837 1.124 -2.472
H 0.007 2.695 -2.590
H -0.942 1.196 -2.434
H 0.906 -1.910 -0.662
H -2.591 -1.412 1.242
H -2.528 -2.248 -0.327
H -1.803 -2.999 1.103
H 1.774 1.630 2.557
H 2.092 2.193 0.915
H 2.903 0.745 1.536

Bond lengths, start to saddle to product (Å; atoms in order): C3–H14 1.10, 1.73, 2.90; C5–S10 3.35, 3.10, 1.84; O7–H14 2.23, 1.06, 0.96